Calculated relative energies of isomers, kcal/mol (gas phase, no zero-point energy; best shapes found; machine-learned potential)

Cc1cc(Cl)sn1 < C=C1C=C(Cl)SN1 < C=C1C=C(Cl)[SH]=N1
0.0, 29.2 ± 0.5, 65.0 ± 0.5

ClC1=C(Cl)CCC1 < C=C(Cl)C(=C)CCl < C=C(Cl)/C(Cl)=C\C < C=C1CCC1(Cl)Cl < C=C(Cl)C1(Cl)CC1 < ClCC(Cl)=C1CC1 < ClC1(Cl)CC12CC2
0.0, 16.6 ± 0.5, 18.2 ± 0.5, 24.0 ± 0.5, 26.2 ± 0.5, 34.9 ± 0.5, 42.3 ± 0.5

O=NOC1CCC(=O)O1 < O=C1CCC(=O)N(O)O1 < O=CCCC(=O)ON=O < O=CCCC(=O)[N+](=O)[O-]
0.0, 9.0 ± 0.6, 10.7 ± 0.6, 23.4 ± 0.6

CC(=O)/C=C(\O)CCC=O < CC(=O)CC(=O)CCC=O < CC(=O)/C=C1/CCC(O)O1 < CC1=CC(=O)CCC(O)O1 < CC(=O)CC1=CCC(O)O1 < CC1(O)CC(=O)CC=CO1 < C/C(O)=C\C(=O)CCC=O < CC(=O)C/C(O)=C/CC=O < C=C(O)CC(=O)CCC=O < CC(=O)C/C(O)=C\CC=O < C=C1CC(O)(CCC=O)O1
0.0, 2.7 ± 0.4, 4.7 ± 0.4, 5.8 ± 0.4, 7.4 ± 0.4, 8.4 ± 0.4, 9.4 ± 0.4, 11.7 ± 0.4, 12.6 ± 0.4, 13.5 ± 0.4, 25.7 ± 0.4

O=C1CCC(O)(B(O)O)C1(F)F < O=C(CCC(=O)C(F)F)B(O)O < O=C(C/C=C(\O)C(F)F)B(O)O < OB(O)C1(O)CC=C(C(F)F)O1 < O=C(C/C=C(/O)B(O)O)C(F)F < OB(O)C1(O)CCC(=C(F)F)O1
0.0, 6.9 ± 0.8, 10.2 ± 0.8, 10.6 ± 0.8, 10.7 ± 0.8, 17.8 ± 0.8

C=NC(=O)C#CNN < C=NC(O)=C=C=NN < C=NC([O-])=C=CN=[NH2+] < C=NC(O)=C=C1NN1
0.0, 6.9 ± 0.6, 26.1 ± 0.6, 26.4 ± 0.6

CC1=NCCC1(C)C=O < C=C1NCCC1(C)C=O < CC12CCN=C1COC2 < C=CC(C)(C=O)C(C)=N < C=NC(=C)C(C)(C)C=O < C=C=NCC/C(C)=C\O < C=C1[NH2+]C[CH-]C1(C)C=O
0.0, 6.7 ± 0.6, 11.1 ± 0.6, 18.6 ± 0.6, 24.3 ± 0.6, 35.5 ± 0.6, 83.5 ± 0.6

CCC/C(C)=C/C=S < CC/C=C(C)/C=C\S < CC/C=C(\C)CC=S < CC[C@@H]1[C@H](C)[C@H]1C=S
0.0, 4.6 ± 0.6, 5.8 ± 0.6, 8.5 ± 0.6

C=C(CO)OC(C)(N)N < CC(N)(N)OC1(O)CC1 < CC(N)(N)OC1(C)CO1
0.0, 1.3 ± 0.6, 5.3 ± 0.6

COB1C=COC1 < COB1CC1C=O < C#CB(CO)OC
0.0, 25.2 ± 0.5, 25.6 ± 0.5